Calculated reaction energies (electronic energies, gas phase; reactants and products apart; closed-shell steps only)

From ClP1CC1
* C=CPCl, ΔE = 6.6 ± 0.3 kcal/mol
* C/C=P/Cl, ΔE = 0.2 ± 0.3 kcal/mol
* C1=PC1.Cl, ΔE = 49.2 ± 0.3 kcal/mol  (loss of hydrogen chloride)
* C=PCCl, ΔE = 23.4 ± 0.3 kcal/mol

From C/N=C(\Br)C#CC(N)F
* CN=C=C=C(Br)C(N)F, ΔE = 7.3 ± 0.6 kcal/mol  ([1,3] shift of a group)
* C/N=C(\Br)C#CC=N.F, ΔE = 12.3 ± 0.6 kcal/mol  (loss of hydrogen fluoride)
* CNC(Br)=C=C1NC1F, ΔE = 31.2 ± 0.6 kcal/mol
* CNC(Br)=C=C=C(N)F, ΔE = 14.8 ± 0.6 kcal/mol  ([1,5] hydrogen shift)
* C#C/C(Br)=N/C.N=CF, ΔE = 18.6 ± 0.6 kcal/mol

From CC1(P)CCN=C1Cl
* CC1=C(Cl)N=CC1.P, ΔE = 23.4 ± 0.6 kcal/mol
* C[C@]12CCN[C@@]1(Cl)P2, ΔE = 7.9 ± 0.6 kcal/mol
* CC12CCN=C1P2.Cl, ΔE = 51.6 ± 0.6 kcal/mol  (loss of hydrogen chloride)
* CC/N=C(/Cl)C(C)=P, ΔE = 19.8 ± 0.6 kcal/mol

From CC/N=C(\SC)C(C)NO
* CC/N=C(\SC)C(C)[NH2+][O-], ΔE = 15.7 ± 0.7 kcal/mol  ([1,2] hydrogen shift)
* CC/N=C(\SC)C(C)=N.O, ΔE = -28.7 ± 0.7 kcal/mol  (loss of water)
* C.C/C=N/C(=S)C(C)NO, ΔE = 9.4 ± 0.7 kcal/mol  (loss of methane)

From O=C/C=C\F.OCONCF
* O/C=C\C(F)OCONCF, ΔE = -15.8 ± 0.8 kcal/mol  (addition)
* C=O.O=C/C=C\F.ONCF, ΔE = 18.1 ± 0.8 kcal/mol  (loss of formaldehyde)

From CC(CC=S)P(C)F
* C=CP(C)F.C=CS, ΔE = 26.6 ± 0.6 kcal/mol
* CC1=P(C)(F)SCC1, ΔE = -4.3 ± 0.6 kcal/mol
* C[C@H]1C[C@@H](S)CP1F, ΔE = -16.6 ± 0.6 kcal/mol
* C=PC(C)CC=S.F, ΔE = 42.8 ± 0.6 kcal/mol  (loss of hydrogen fluoride)
* C/P=C(/C)CC=S.F, ΔE = 38.1 ± 0.6 kcal/mol  (loss of hydrogen fluoride)